Lowest calculated barriers found (electronic energies, gas phase; products apart; closed-shell steps only)

**C=CC1(C(Cl)=C(C)C)CN1**

| product | barrier (kcal/mol) | reaction energy (kcal/mol) |
|---|---|---|
| C=C[C-]([NH+]=C)C(Cl)=C(C)C | 40.1 ± 0.7 | 10.2 ± 0.7 |

* * *

**COC(NN)N(C)C[SiH3]**

| product | barrier (kcal/mol) | reaction energy (kcal/mol) |
|---|---|---|
| CN(/C=N/N)C[SiH3].CO | 41.4 ± 0.7 | 8.1 ± 0.7 |
| COC([N-]N)[NH+](C)C[SiH3] | 51.3 ± 0.6 | 44.3 ± 0.6 |
| CNC[SiH3].CO/C=N/N | 52.7 ± 0.7 | 11.9 ± 0.6 |
| C.CN1C[SiH2]OC1NN | 78.2 ± 0.6 | -40.0 ± 0.6 |

* * *

**CCN(C)NP(Cl)CC**

| product | barrier (kcal/mol) | reaction energy (kcal/mol) |
|---|---|---|
| CC/P=N/N(C)CC.Cl | 44.1 ± 0.7 | 35.3 ± 0.6 |
| C=C.CCP(Cl)NNC | 74.9 ± 0.6 | 23.5 ± 0.6 |

* * *

**COC(=S)[C@@](N)(F)[C@@H](C)N**

| product | barrier (kcal/mol) | reaction energy (kcal/mol) |
|---|---|---|
| COC(=S)C(=N)C(C)N.F | 38.7 ± 0.7 | 14.2 ± 0.7 |
| CC=N.CO/C(S)=C(\N)F | 44.8 ± 0.7 | 40.5 ± 0.7 |
| CO.C[C@H]1NC(=S)[C@@]1(N)F | 63.1 ± 0.7 | 21.0 ± 0.7 |
| CO.C[C@@H](N)[C@@]1(F)NC1=S | 80.5 ± 0.7 | 47.6 ± 0.7 |
| COC(=S)/C(F)=C(/C)N.N | 82.4 ± 0.7 | 12.9 ± 0.7 |
| C.COC(=S)C(N)(F)C=N | 89.2 ± 2.1 | 21.0 ± 0.7 |
| CCN.COC(=S)C(=N)F | 107.8 ± 0.7 | 24.8 ± 0.7 |

* * *

**C[C@@H]1N=NC(=O)[C@@]1(N)O**

| product | barrier (kcal/mol) | reaction energy (kcal/mol) |
|---|---|---|
| C/C=C(\N)O.N#N.[C-]#[O+] | 30.9 ± 0.7 | -32.8 ± 0.7 |
| CC1N=NC(=O)C1=O.N | 43.4 ± 0.6 | 19.2 ± 0.6 |
| CC1=C(N)C(=O)N=N1.O | 57.5 ± 0.7 | 11.3 ± 0.6 |
| CC1N=NC(=O)C1=N.O | 61.6 ± 0.7 | 14.8 ± 0.6 |
| C[C@@H]1N=N[C@]2(O)N[C@]12O | 67.9 ± 0.6 | 24.2 ± 0.6 |

* * *

**CC(CCCN)CNO**

| product | barrier (kcal/mol) | reaction energy (kcal/mol) |
|---|---|---|
| CC(C=N)CCCN.O | 62.1 ± 0.6 | -26.6 ± 0.6 |
| C=NO.CCCCCN | 100.7 ± 0.7 | 11.8 ± 0.6 |
| C=CCCCN.CNO | 114.2 ± 0.6 | 24.9 ± 0.6 |

* * *

**C=C(O)[C@@](C)(CC)[C@H](C)Br**

| product | barrier (kcal/mol) | reaction energy (kcal/mol) |
|---|---|---|
| CC[C@](C)(C(C)=O)[C@H](C)Br | 59.6 ± 0.7 | -11.1 ± 0.7 |
| C=CBr.CC/C(C)=C(/C)O | 61.3 ± 0.7 | 27.6 ± 0.7 |
| C/C(O)=C(\C)C(C)Br.C=C | 62.8 ± 0.7 | 23.3 ± 0.7 |
| C=C=O.CC[C@@H](C)[C@H](C)Br | 89.3 ± 0.7 | 16.1 ± 0.7 |

* * *

**NNC(Cl)OC(=O)Cl**

| product | barrier (kcal/mol) | reaction energy (kcal/mol) |
|---|---|---|
| N/N=C\Cl.O=C(O)Cl | 18.2 ± 0.6 | 3.2 ± 0.6 |
| Cl.N/N=C\OC(=O)Cl | 27.4 ± 0.6 | 10.0 ± 0.6 |
| O[C@@]1(Cl)NN[C@H](Cl)O1 | 44.5 ± 0.6 | 3.1 ± 0.6 |
| NC(NCl)OC(=O)Cl | 58.4 ± 0.6 | -1.9 ± 0.6 |

* * *

**[BH3-][N+]#C/C=C/C**

| product | barrier (kcal/mol) | reaction energy (kcal/mol) |
|---|---|---|
| BN=C=CCC | 47.0 ± 0.4 | -11.7 ± 0.4 |

* * *

**CC(C/C(=C/Cl)CN)NO**

| product | barrier (kcal/mol) | reaction energy (kcal/mol) |
|---|---|---|
| C/C=N\O.C=C(CN)CCl | 48.3 ± 0.7 | 12.0 ± 0.7 |
| CC(=N)C/C(=C/Cl)CN.O | 63.8 ± 0.7 | -26.1 ± 0.7 |

* * *

**ClC(Cl)=NSC1=CN1**

| product | barrier (kcal/mol) | reaction energy (kcal/mol) |
|---|---|---|
| N=C(Cl)Cl.S=C1C=N1 | 38.2 ± 2.1 | -21.8 ± 0.6 |
| ClC(Cl)N1SC12C=N2 | 38.6 ± 0.6 | -11.4 ± 0.6 |

* * *

**CC[C@@]1(C)CCC[C@@H]1Cl**

| product | barrier (kcal/mol) | reaction energy (kcal/mol) |
|---|---|---|
| CCC1(C)C=CCC1.Cl | 52.3 ± 0.6 | 17.7 ± 0.6 |